Computed reactions and their energies (gas phase, no zero-point energy; products apart; closed-shell steps only; from a machine-learned potential, ±0.6 kcal/mol)

From CC#CCC(C)CC

| product | reaction energy (kcal/mol) |
|---|---|
| C/C=C/C.C=C=CC | +26.0 |
| C/C=C\C.C=C=CC | +27.1 |

From CO/N=C(\C=O)C(C)Br

| product | reaction energy (kcal/mol) |
|---|---|
| CC(Br)C#N.COC=O | -36.3 |
| Br.C=C/C(C=O)=N/OC | +20.4 |
| CON/C(C=O)=C(\C)Br | +9.8 |
| CO/C=C(\N=O)C(C)Br | +19.8 |
| C.CC(Br)C(=C=O)N=O | +20.1 |
| CC(Br)/C(C=O)=N/CO | -28.9 |